Calculated barriers (gas phase, no zero-point energy; closed-shell steps only)

product, barrier (kJ/mol)

CCO[C@H]1C[C@@H]1[C@H](C)F
C=C[C@H]1C[C@@H]1OCC.F	240 ± 3
C/C=C1/CC1OCC.F	291 ± 3
CC(F)C1=CC1.CCO	345 ± 3


COCN1SN1C
COC/N=[N+](/C)[S-]	122 ± 9
CN=S=NCOC	164 ± 2


C=C1OC(S)N=C1C
C=C(O)/C(C)=N\C=S	176 ± 2
CC(=O)/C(C)=N\C=S	206 ± 2
Cc1ncoc1CS	219 ± 2
Cc1nc(S)oc1C	306 ± 2


C[C@H](Br)[C@@](N)(O)CO
CC(Br)C(=O)CO.N	183 ± 2
CC(Br)C(=N)CO.O	247 ± 2
CC(Br)C(N)=O.CO	345 ± 2


CC[C@H]1C[C@H](S)C1=C=O
CCC(C=C=O)CC=S	176 ± 3
CCC1CC=C1C(=O)S	180 ± 3
CCC(C#CO)CC=S	189 ± 3
CC[C@H]1C[C@@H]2S[C@]12C=O	212 ± 9
C=CCC.O=C=C=CS	276 ± 9
CCC(C)C(=C=O)C=S	293 ± 3


C[C@H](NO)O[C@@H](C)C(O)=S
C[C@H](NO)O[C@@H](C)C(=O)S	121 ± 3
C/C=C(\O)S.CC(=O)NO	234 ± 3
C/C=N/O.CC(O)C(O)=S	237 ± 3
CC(=N)OC(C)C(O)=S.O	272 ± 3
C/C(OC(C)NO)=C(/O)S	274 ± 3


O=C=C(Cl)OC(=O)[SiH3]
O=C=C(Cl)O[SiH3].[C-]#[O+]	107 ± 2
O=C1OC(=[SiH2])OC1Cl	202 ± 3


CSOC(F)C(C)=N
C=S.CC(=N)C(O)F	248 ± 2
CSO/C(F)=C(/C)N	296 ± 2
C.CSOC(F)C#N	433 ± 2


OCCC[CH+]c1ccncc1
[OH+]=CCCCc1ccncc1	44 ± 3
c1cc(C2CC[OH+]C2)ccn1	85 ± 3
OCCC[N+]1=CC2C=C2C=C1	448 ± 3


O[C@H]1N(P)CO[C@]1(O)CS
O=CC(O)(CS)OCNP	166 ± 3
O=C(CS)C(O)N(P)CO	185 ± 3


CC[C@]12S[C@H](C)[C@H]1[C@@H]2C
C/C=C/C(C)C(=S)CC	168 ± 9
CCC1=C(C)[C@@H]1[C@@H](C)S	251 ± 9
C/C=C1/[C@@H]([C@@H](C)S)[C@@H]1C	282 ± 9


S=CN=C=C1CC1
C1=NC2=C(CC2)S1	124 ± 3
C1#CN=CSCC1	159 ± 2
N#CC1(C=S)CC1	195 ± 2
CCC#CN=C=S	251 ± 2
C=C1CSC2N=C12	270 ± 2